Computed reactions and their energies (gas phase, no zero-point energy; closed-shell steps only; machine-learned potential, ±0.6 kcal/mol)

reactant: N#CCC1=NN[CH2:2][CH2:1]1
product: N#CCC([N-][NH+]=[CH2:2])=[CH2:1]
bonds: broken C1-C2
reaction energy: 37.4 kcal/mol

reactant: N#C[CH2:2]C1=[N:1]NCC1
product: N#C/[CH:2]=C1/CCN[NH:1]1
bonds: broken C2-H3; formed N1-H3
reaction energy: 6.6 kcal/mol

reactant: N#CCC1=[N:2][NH:1]CC1
product: N#CC[C-]1CC[N:1]=[NH+:2]1
bonds: broken N1-H3; formed N2-H3
reaction energy: 26.5 kcal/mol

reactant: C(CC1=N[NH:1]CC1)#[N:2]
product: C(CC1=N[N-:1]CC1)#[NH+:2]
bonds: broken N1-H3; formed N2-H3
reaction energy: 64.3 kcal/mol

reactant: C1CC([CH2:1][C:2]#[N:3])=NN1
product: C1CC([CH:1]2[CH:2]=[N:3]2)=NN1
bonds: broken C1-H4; formed C1-N3, C2-H4
reaction energy: 42.1 kcal/mol

reactant: N#CC[C:2]1=N[NH:1]CC1
product: N#CC[CH:2]1CC[N:1]=N1
bonds: broken N1-H3; formed C2-H3
reaction energy: 3.1 kcal/mol